Addition: 25 computed examples (gas phase, electronic energies; relative to separate molecules; closed-shell steps only; from a machine-learned potential, ±0.8 kcal/mol)

barrier, reaction energy in kcal/mol
C[Si](C)(C)CO.Cc1cc(=S)n(Br)s1 → CC1=CC(S)(OC[Si](C)(C)C)N(Br)S1: 37.5, 4.7
C=C1CNC1=C.NC[SiH]1CO1 → CC1=C(C[Si]2(CN)CO2)CN1: 24.1, -32.9
C/C(S)=C\C#N.CN[SiH2]C#N → CN[SiH2]C(=N)C(C#N)C(C)=S: 22.6, 7.1
CCN1C=C1.CSCC(=O)S → CCN1CC1OC(=S)CSC: 17.5, -54.4
C#CCCC#N.O=C=CNS → N#CCC/C=C/C(=O)/C=N\S: 28.0, -51.6
C#CCC1=CC(=O)NC1=O.[CH2-][S+](C)C → C#CCC1(C[S+](C)C)C=C([O-])NC1=O: 4.8, -18.4
CC#CC1=NC1.CC(=S)N(C)O → CC(=S)N(C)O/C(C)=C/C1=NC1: 51.6, -31.9
C#C/C(C)=C/F.CC/C=C\N → C/C=C/C(N)/C=C/C(C)=C/F: 36.6, -36.5
CC1=CC1(O)S.COB(C)OC → COB(C)OC[C@H]1[C@H](C)[C@]1(O)S: 79.1, -44.9
ClC(Cl)=C1NN1.NC(=O)/C=C\Cl → NC(=O)CC(Cl)C(Cl)(Cl)C1=NN1: 30.6, -27.2
C[Si](C)(C)CO.Cc1cc(=S)n(Br)s1 → CC1(OC[Si](C)(C)C)CC(=S)N(Br)S1: 50.3, -9.8
CSSCC=O.NC(=S)SSS → CSSCC(O)SSSC(N)=S: 29.0, -16.2
CC(=S)/N=C/Br.COC(C)F → CO[C@](C)(F)[C@@H](Br)/N=C(/C)S: 48.4, -21.2
BC#CCC.CC1=NOC1O → BC(=C=CC)[C@]1(C)NO[C@H]1O: 32.2, -11.0
C/C=N/C(=O)F.C1=NSNC1 → C[C@H](/N=C(\O)F)[C@H]1C=NSN1: 46.9, -12.3
O=C=C1C2=CC12.O=CC1(Br)C=C1 → O=C(C(=O)C1(Br)C=C1)C1=C2CC21: 32.9, -36.8
C=C=C=CSS.N/C=C\B1CC1 → C=C(/C=C/SS)C(C=N)B1CC1: 38.2, -35.0
C=CON(C)S.OC1(CS)CN1 → CN(S)OCCN1CC1(O)CS: 80.9, -14.4
C=C(N)CCCl.CSSS → CSS(=S)C(C)(N)CCCl: 8.0, -10.0
C[C@]1(P)N[C@@H]1N.ClC1=NCO[C]1 → C[C@@]1(P)[C@@H](N)N1[C@@H]1OCN=C1Cl: 17.0, -60.3
ClC(Cl)=C1NN1.NC(=O)/C=C\Cl → NC(O)(/C=C\Cl)C(Cl)(Cl)C1=NN1: 22.9, 2.9
C1=NSCCN1.C=CN(C)C=O → CC(N(C)C=O)N1C=NCCS1: 41.7, -11.8
CC(C)=NC=N.CCC(=S)CP → CCC(=S)CPN/C=N\C(C)C: 45.5, -26.4
C=CONCF.NC1COC1=S → C[C@H](N[C@@H]1COC1=S)ONCF: 60.1, -26.1
CC(=S)/N=C/Br.COC(C)F → CO[C@H](F)C[C@H](Br)/N=C(/C)S: 42.8, -20.4